Easiest reactions found, calculated (electronic energies, gas phase; products apart; closed-shell steps only; from a machine-learned potential)

Reactant: CN[C@@]1(Cl)OCO[C@@H]1SC
Product: C/N=C1/OCOC1SC.Cl
Barrier: 64 ± 3 kJ/mol
Reaction energy: +41 ± 3 kJ/mol

Reactant: CN[C@@]1(Cl)OCO[C@@H]1SC
Product: C/N=C1\OCOC1SC.Cl
Barrier: 70 ± 3 kJ/mol
Reaction energy: +32 ± 3 kJ/mol

Reactant: CN[C@@]1(Cl)OCO[C@@H]1SC
Product: C/N=C(\Cl)C(OCO)SC
Barrier: 272 ± 3 kJ/mol
Reaction energy: +33 ± 3 kJ/mol

Reactant: CN[C@@]1(Cl)OCO[C@@H]1SC
Product: C/N=C(/Cl)C(OCO)SC
Barrier: 279 ± 3 kJ/mol
Reaction energy: +46 ± 3 kJ/mol


Reactant: CCN1C(F)=NCP1O
Product: CCN1C(F)=[NH+]CP1[O-]
Barrier: 149 ± 3 kJ/mol
Reaction energy: +46 ± 3 kJ/mol

Reactant: CCN1C(F)=NCP1O
Product: CCn1pcnc1F.O
Barrier: 250 ± 3 kJ/mol
Reaction energy: +72 ± 3 kJ/mol

Reactant: CCN1C(F)=NCP1O
Product: C=C.OP1CNC(F)=N1
Barrier: 269 ± 3 kJ/mol
Reaction energy: +101 ± 3 kJ/mol

Reactant: CCN1C(F)=NCP1O
Product: CC/N=C(F)/N=C\PO
Barrier: 272 ± 3 kJ/mol
Reaction energy: +149 ± 3 kJ/mol

Reactant: CCN1C(F)=NCP1O
Product: C=C.OP1CN=C(F)N1
Barrier: 347 ± 3 kJ/mol
Reaction energy: +92 ± 3 kJ/mol


Reactant: CC[C@@]1(Cl)[SiH2][C@@H]1C
Product: C/C=C(/CC)[SiH2]Cl
Barrier: 182 ± 2 kJ/mol
Reaction energy: -205 ± 2 kJ/mol

Reactant: CC[C@@]1(Cl)[SiH2][C@@H]1C
Product: C/C=C1/[SiH2]C1C.Cl
Barrier: 246 ± 2 kJ/mol
Reaction energy: +93 ± 2 kJ/mol


Reactant: C[C@@]1(N)C[C@@H](N)N1
Product: C=C(C)N.N=CN
Barrier: 207 ± 2 kJ/mol
Reaction energy: +15 ± 2 kJ/mol

Reactant: C[C@@]1(N)C[C@@H](N)N1
Product: CC(N)(N)CC=N
Barrier: 218 ± 2 kJ/mol
Reaction energy: -33 ± 2 kJ/mol

Reactant: C[C@@]1(N)C[C@@H](N)N1
Product: CC(=N)CC(N)N
Barrier: 220 ± 2 kJ/mol
Reaction energy: -44 ± 2 kJ/mol

Reactant: C[C@@]1(N)C[C@@H](N)N1
Product: CC1=NC(N)C1.N
Barrier: 251 ± 2 kJ/mol
Reaction energy: +52 ± 2 kJ/mol

Reactant: C[C@@]1(N)C[C@@H](N)N1
Product: C=CN.CC(=N)N
Barrier: 258 ± 2 kJ/mol
Reaction energy: +13 ± 2 kJ/mol

Reactant: C[C@@]1(N)C[C@@H](N)N1
Product: C=C1CC(N)N1.N
Barrier: 305 ± 2 kJ/mol
Reaction energy: +71 ± 2 kJ/mol

Reactant: C[C@@]1(N)C[C@@H](N)N1
Product: CC1=CC(N)N1.N
Barrier: 307 ± 2 kJ/mol
Reaction energy: +92 ± 2 kJ/mol


Reactant: C[C@@H]1CO[C@H]2[C@H](N)[C@H]2N1
Product: C[C@@H]1CO[C@@H](CN)C=N1
Barrier: 245 ± 3 kJ/mol
Reaction energy: -76 ± 3 kJ/mol

Reactant: C[C@@H]1CO[C@H]2[C@H](N)[C@H]2N1
Product: CC1CO/C(=C\N)CN1
Barrier: 256 ± 3 kJ/mol
Reaction energy: -71 ± 3 kJ/mol

Reactant: C[C@@H]1CO[C@H]2[C@H](N)[C@H]2N1
Product: CC1COC/C(=C/N)N1
Barrier: 277 ± 3 kJ/mol
Reaction energy: -74 ± 3 kJ/mol

Reactant: C[C@@H]1CO[C@H]2[C@H](N)[C@H]2N1
Product: C[C@@H]1CO[C@@H](C=N)CN1
Barrier: 278 ± 3 kJ/mol
Reaction energy: -74 ± 3 kJ/mol

Reactant: C[C@@H]1CO[C@H]2[C@H](N)[C@H]2N1
Product: C[C@@H]1CO[C@@H]2[C-](N1)[C@H]2[NH3+]
Barrier: 295 ± 3 kJ/mol
Reaction energy: +286 ± 3 kJ/mol

Reactant: C[C@@H]1CO[C@H]2[C@H](N)[C@H]2N1
Product: C=C(C)N[C@@H]1[C@@H](N)[C@@H]1O
Barrier: 337 ± 3 kJ/mol
Reaction energy: +3 ± 3 kJ/mol


Reactant: CN/N=C(\NS)OC
Product: CO/C([NH-])=N/[NH+](C)S
Barrier: 122 ± 9 kJ/mol
Reaction energy: +47 ± 2 kJ/mol